Calculated barriers (gas phase, electronic energies; relative to separate molecules; closed-shell steps only)

**C=C[C@H](C)[C@@](Cl)(C=N)[C@@H](C)Br**

| product | barrier (kJ/mol) | kind |
|---|---|---|
| C/C=C\CN/C=C(\Cl)C(C)Br | 197 ± 3 | [3,3] sigmatropic shift |
| C=C/C(C)=C(\C=N)C(C)Br.Cl | 232 ± 3 | loss of hydrogen chloride |
| C=C[C@H](C)C(=C=N)[C@@H](C)Br.Cl | 291 ± 3 | loss of hydrogen chloride |


**CC1(C(=O)CCl)CCON1**

| product | barrier (kJ/mol) | kind |
|---|---|---|
| CC1=NOCC1.O[C]CCl | 255 ± 3 |  |
| C/C(=C/CON)C(=O)CCl | 349 ± 3 |  |


**OCN1OCCC1Cl**

| product | barrier (kJ/mol) | kind |
|---|---|---|
| C1=NOCC1.OCCl | 205 ± 2 |  |
| O/C=N/C(Cl)CCO | 238 ± 9 |  |
| ON1COCCC1Cl | 319 ± 3 |  |
| C=CC(Cl)N(O)CO | 354 ± 2 |  |


**CC/C=C(/C)SC(C)(O)NC**

| product | barrier (kJ/mol) | kind |
|---|---|---|
| CCCC(C)=S.CNC(C)=O | 80 ± 3 |  |
| C/N=C(\C)O.CCCC(C)=S | 119 ± 3 |  |
| C=C(O)NC.CC/C=C(/C)S | 293 ± 3 |  |
| C.CC/C=C(/C)SC(=O)NC | 325 ± 3 | loss of methane |
| C.CC/C=C(/C)S/C(O)=N\C | 418 ± 3 | loss of methane |


**CC(Br)C#CN.COC(=S)ON**

| product | barrier (kJ/mol) | kind |
|---|---|---|
| CO[C@](S)(ON)C(=C=N)[C@@H](C)Br | 127 ± 4 | addition |
| COC(S)(ON)C(N)=C=C(C)Br | 160 ± 4 | addition |
| COC(=S)ON[C@H]([C]N)[C@@H](C)Br | 185 ± 9 | addition |


**COC1C[SiH2]C/C1=N\[SiH3]**

| product | barrier (kJ/mol) | kind |
|---|---|---|
| C=C/C(C[SiH2]OC)=N/[SiH3] | 174 ± 3 |  |
| C=O.[SiH3]NC1=CC[SiH2]C1 | 212 ± 3 | loss of formaldehyde |
| COC(=C=N[SiH3])C[SiH2]C | 381 ± 3 |  |


**F[C@]1(Br)[C@H]2S[C@H]21.O=COC(=O)F**

| product | barrier (kJ/mol) | kind |
|---|---|---|
| O=C(F)O[C@H](O)[C@@]12S[C@@H]1[C@@]2(F)Br | 306 ± 4 | addition |


**CC1([SiH3])CC(=O)C[SiH2]S1**

| product | barrier (kJ/mol) | kind |
|---|---|---|
| C=C(O)CC(C)([SiH3])[S+]=[SiH-] | 233 ± 3 |  |
| C=C(O)C[SiH2]SC(=C)[SiH3] | 243 ± 3 |  |
| C=C([SiH3])CC(=O)C[SiH2]S | 255 ± 3 |  |
| C/C([SiH3])=C/C(=O)C[SiH2]S | 268 ± 3 |  |
| CC1([SiH3])C=C(O)C[SiH2]S1 | 283 ± 3 | [1,3] hydrogen shift |
| CC1(CC=O)[SiH2]C[SiH2]S1 | 335 ± 3 |  |